Computed reactions and barriers (gas phase, no zero-point energy; reactants and products apart; from a machine-learned potential)

COC(C=[CH2:3])=[CH2:2].CS(=O)[CH2:1]O → CO/C(=C/[CH2:3][CH:1](O)S(C)=O)[CH3:2] (addition): broken C1–H4; formed C1–C3, H4–C2; ΔE = -25.6 ± 0.8 kcal/mol; activation energy 50.1 ± 2.1 kcal/mol

C=C[C:4](OC)=[CH2:3].CS([CH2:1]O)=[O:2] → C=C[C:4](OC)([O:2][S+](C)[CH-:1]O)[CH3:3] (addition): broken C1–H5; formed O2–C4, H5–C3; ΔE = +18.9 ± 0.8 kcal/mol; activation energy 60.0 ± 0.8 kcal/mol

COC(C=[CH2:6])=[CH2:5].C[S:3]([CH2:1][OH:2])=[O:4] → CO/C(=C/[CH2:6][S:3]C)[CH2:5][OH:4].[CH2:1]=[O:2] (exchange): broken C1–S3, O2–H7, S3–O4; formed S3–C6, O4–H7, O4–C5; ΔE = -6.3 ± 0.8 kcal/mol; activation energy 63.2 ± 0.8 kcal/mol

C=C(OC)[CH:3]=[CH2:4].OCS([CH3:1])=[O:2] → C=C(OC)[CH:3]([O:2][S+](CO)[CH2-:1])[CH3:4] (addition): broken C1–H5; formed O2–C3, H5–C4; ΔE = +17.9 ± 0.8 kcal/mol; activation energy 68.5 ± 0.8 kcal/mol

COC(C=[CH2:4])=[CH2:3].OCC[C:1]#[CH:2] → COC1=C[CH2:4][CH:2]=[C:1](CCO)[CH2:3]1 ([4+2] cycloaddition): formed C1–C3, C2–C4; ΔE = -59.2 ± 0.5 kcal/mol; activation energy 29.3 ± 0.5 kcal/mol

C=C(OC)[CH:3]=C.OCC[C:1]#[CH:2] → C=C(OC)[C:3](=C)[C:1](CCO)=[CH2:2] (addition): broken C3–H4; formed C1–C3, C2–H4; ΔE = -35.3 ± 0.4 kcal/mol; activation energy 79.9 ± 0.5 kcal/mol